Computed reactions, easiest found (gas phase, electronic energies; products apart; machine-learned potential)

reactant: FN1CC1=S
product: C=NC(F)=S
barrier: 13.0 ± 0.4 kcal/mol
reaction energy: -69.8 ± 0.4 kcal/mol

reactant: FN1CC1=S
product: FSC1=NC1
barrier: 47.6 ± 2.1 kcal/mol
reaction energy: -32.3 ± 0.4 kcal/mol

reactant: FN1CC1=S
product: F.S=C1C=N1
barrier: 48.4 ± 0.3 kcal/mol
reaction energy: -34.3 ± 0.3 kcal/mol